[R]COC with bromide (substitution at carbon): calculated barriers for 8 substituents R (gas phase, no zero-point energy; relative to the pair in contact; products in contact; lowest routes found; ±0.5 kcal/mol)

R = 4-methylphenyl: COCc1ccc(C)cc1.[Br-] → CBr.Cc1ccc(C[O-])cc1

| R | barrier (kcal/mol) | reaction energy (kcal/mol) |
|---|---|---|
| hydroxy | 40 | 37 |
| carboxy | 42 | 40 |
| carboxymethyl | 46 | 43 |
| phenyl | 48 | 47 |
| methyl | 49 | 48 |
| 4-methylphenyl | 49 | 47 |
| aminomethyl | 49 | 47 |
| cyclobutyl | 49 | 47 |